Calculated relative energies of isomers, kcal/mol (electronic energies, gas phase; best shapes found; from a machine-learned potential, ±0.6 kcal/mol)

isomer,energy
CC(C)(O)C(=S)N=C=S,0.0
CC(C)(O)C1=NC(=S)S1,17.1
C[C@]1(O)C[C@@]12N=C(S)S2,33.8